Easiest reactions found, calculated (gas phase, electronic energies; relative to separate molecules; products apart, ions in contact; closed-shell steps only; machine-learned potential)

product, reaction energy, barrier (kcal/mol)

Start: C/C(OBr)=C(/S)C(C)(F)S
CC(=O)C(=[SH+])C(C)(F)S.[Br-]	0.5 ± 2.1	1.4 ± 0.7  (dissociation)
CC(=S)/C(S)=C(\C)OBr.F	8.3 ± 0.7	44.6 ± 0.7  (loss of hydrogen fluoride)

Start: C=CC(C=C)=NOC
C=CC1=CCN1OC	21.6 ± 0.6	42.0 ± 0.6  (ring closure (ring of 4))
C=C/C(=C/CC)N=O	5.1 ± 0.6	63.8 ± 0.7  ([1,5] shift of a group)
C.C=C=C(C=C)N=O	39.1 ± 0.6	83.7 ± 2.1  (loss of methane)

Start: C=CC1=NC(S)CN1
C=CC1=[NH+]CC([S-])N1	16.4 ± 0.6	29.6 ± 0.6  ([1,3] hydrogen shift)
C=Cc1ncc[nH]1.S	-1.0 ± 0.6	44.7 ± 0.6  (loss of hydrogen sulfide)
C=CC1=NCC=N1.S	15.6 ± 0.6	47.1 ± 0.6  (loss of hydrogen sulfide)
C=C[C@@H]1NC[C@H]2SN12	25.1 ± 0.6	78.2 ± 2.1

Start: C[C@@H]1OC[C@H]2CCN21
C=CN1CCC1CO	9.0 ± 0.6	49.7 ± 0.6
C=CCOC(C)N=C	10.5 ± 0.6	66.0 ± 2.1
C/C=N\C1CCOC1	-4.3 ± 0.6	87.4 ± 2.1
CC1OCC2[CH-]C[NH+]21	68.1 ± 0.6	90.1 ± 0.6  (hydrogen shift)

Start: C=CC(=C)C1(N)CCO1
C=CC(=C)C(=C)N.C=O	15.0 ± 0.6	39.4 ± 0.6  (retro-[2+2] cycloaddition)
NC1(C2=CCC2)CCO1	9.5 ± 0.6	45.3 ± 0.6  (ring closure (ring of 4))
C=C/C(C)=C(\N)CC=O	-16.3 ± 0.6	58.0 ± 0.7

Start: C#CC1CC(=O)COS1
C=C1COSC=C=CO1	22.1 ± 0.7	55.6 ± 0.6  ([3,3] sigmatropic shift)
C#CC(=S)CC(=O)CO	-3.8 ± 0.6	61.5 ± 0.6
C#C/C=C/C(=O)COS	18.6 ± 0.6	66.3 ± 0.6
C#CC1C=C(O)COS1	9.2 ± 0.6	68.5 ± 0.6  ([1,3] hydrogen shift)
C#CC1CC(O)=COS1	10.1 ± 0.6	69.3 ± 0.6  ([1,3] hydrogen shift)
C1=C2[C@@H]3C[C@]2(COS3)O1	50.2 ± 0.7	84.9 ± 0.7
O=C1CC=C=CSOC1	2.1 ± 0.6	102.8 ± 0.6  ([1,3] shift of a group)
C1=CC2C=C(COS2)O1	18.6 ± 0.6	110.4 ± 0.7

Start: C#CC(C=C(C)C)C(=N)OC
C#C[C@@H]1[C@H](C(=C)C)[C@@]1(N)OC	21.4 ± 0.8	51.6 ± 0.8
C=C/C(=C\C(=C)C)C(=N)OC	-15.6 ± 0.8	65.8 ± 0.8
C#C[C@@H]1C(OC)=N[C@H]1C(C)C	9.3 ± 0.8	89.2 ± 0.8
C#CC(C=N)C=C(C)C.C=O	26.8 ± 0.8	96.6 ± 0.8  (loss of formaldehyde)

Start: CC1(Br)C=C1.O=C=C(S)NO
C[C@@]1(Br)C[C@@H]1C(=O)C(=S)NO	-77.0 ± 0.8	14.7 ± 0.8  (addition)
C[C@@]1(Br)C[C@@H]1C(=O)/C(S)=N/O	-74.5 ± 0.8	20.7 ± 0.8  (addition)

Start: C=NOC(=C)C.CNC1N=N1
C=NOC(C)CN1N=C1NC	-12.3 ± 0.8	39.5 ± 0.8  (addition)

Start: C#CC(=C)C(C)(N)N
C#CC(=C)C(C)=N.N	9.3 ± 0.6	54.9 ± 0.6  (loss of ammonia)
C=C(N)N.C=C=C=C	27.7 ± 0.6	64.2 ± 0.6
C#C[C@@]1(C)N[C@]1(C)N	9.6 ± 0.6	75.1 ± 0.6
C#C[C@@]1(C)N[C@@]1(C)N	9.7 ± 0.6	75.3 ± 0.6
C.C#CC(=C)C(=N)N	5.7 ± 0.6	80.5 ± 2.1  (loss of methane)
C=C1CC(N)(N)C1=C	-7.8 ± 0.6	92.2 ± 2.1
C=C1NC(C)(N)C1=C	-10.0 ± 0.6	95.1 ± 2.1

Start: COC(O)(CCN)OC
CO.COC(=O)CCN	1.2 ± 0.6	42.1 ± 0.7  (loss of methanol)
COC(=CCN)OC.O	27.2 ± 0.6	64.6 ± 0.6  (loss of water)
C=CC(O)(OC)OC.N	20.4 ± 0.6	70.0 ± 0.6  (loss of ammonia)
CO.CO/C(O)=C/CN	24.7 ± 0.6	71.7 ± 0.6  (loss of methanol)
CCN.COC(=O)OC	-2.9 ± 0.6	82.7 ± 0.6

Start: CC1CC(N=O)=NC(=O)NO1
CC(=O)C/C(N=O)=N\C(=N)O	-30.3 ± 2.1	56.4 ± 2.1